Computed reactions and their energies (electronic energies, gas phase; reactants and products apart; closed-shell steps only; from a machine-learned potential, ±3 kJ/mol)

# C1CSCO1.CSC(O)CO

| product | reaction energy (kJ/mol) |
|---|---|
| CS[C@H](O)[C@H](O)CCSCO | -61 |
| CS[C@H](O)C[C@@H]1CSCO1.O | -54 |

# CC1=CCC1(C=S)CO

| product | reaction energy (kJ/mol) |
|---|---|
| C=C/C(C)=C(\C=S)CO | -33 |
| C=O.CC1=CC/C1=C\S | 92 |
| C=O.CC1=C(C=S)CC1 | 73 |
| C[C@]12C=C[C@@]1(CO)CS2 | 6 |
| C[C@]12C=C[C@@]1(CO)[C@H]2S | 104 |
| C=O.CC1=CCC1C=S | 96 |

# C=C[C@H](Br)C1=N[C@]1(N)C[SiH3]

| product | reaction energy (kJ/mol) |
|---|---|
| C=CC(Br)C(=N)C(=N)C[SiH3] | -90 |
| C=CC(Br)C#N.N[C]C[SiH3] | 97 |
| C=CC(Br)/C([SiH3])=N/C(=C)N | -65 |
| N#CC(N)(C[SiH3])C/C=C\Br | -135 |
| C=C/C(Br)=C1/[N-]C1([NH3+])C[SiH3] | 131 |

# C=NC(=C)[C@H](O)[C@@H](O)CN

| product | reaction energy (kJ/mol) |
|---|---|
| C=N/C(C)=C\O.NCC=O | 37 |
| C=C1NCO[C@@H](CN)[C@H]1O | -40 |
| C=C=NC.NCC(O)C=O | 90 |
| C=C1NCO[C@@H]1[C@@H](O)CN | -30 |